Lowest calculated barriers found (electronic energies, gas phase; relative to separate molecules; products apart, ions in contact; closed-shell steps only; from a machine-learned potential)

reaction, barrier, reaction energy (eV)
CN(C)CC(C=O)C=O>>CN(C)C/C(C=O)=C\O  1.47 ± 0.03  -0.28 ± 0.03
CN(C)CC(C=O)C=O>>CN(C)C/C(C=O)=C/O  2.45 ± 0.03  -0.29 ± 0.03
CN(C)CC(C=O)C=O>>C=O.CN(C)CC=C=O  2.99 ± 0.03  1.17 ± 0.03
O=CC(S)CB(O)O>>OB(O)C[C@@H]1S[C@@H]1O  1.81 ± 0.02  0.19 ± 0.02
O=CC(S)CB(O)O>>OB1C[C@@H](S)[C@@H](O)O1  2.08 ± 0.02  -0.13 ± 0.02
O=CC(S)CB(O)O>>OB1C[C@@H](S)[C@H](O)O1  2.11 ± 0.02  -0.11 ± 0.02
O=CC(S)CB(O)O>>C=CC=O.OB(O)S  2.15 ± 0.03  0.50 ± 0.02
O=CC(S)CB(O)O>>OB(O)CC=S.[C-]#[O+].[H][H]  2.97 ± 0.02  1.42 ± 0.02
O=CC(S)CB(O)O>>O=C/C=C/B(O)O.S  3.02 ± 0.09  0.88 ± 0.02
O=CC(S)CB(O)O>>O/C=C(/S)CB(O)O  3.37 ± 0.03  0.36 ± 0.02
O=CC(S)CB(O)O>>O=COB(O)CCS  3.67 ± 0.02  -0.19 ± 0.02
O=C=CN1C[C@@H](S)[C@H]1S>>O=C=C[NH+]1CC(S)C1[S-]  1.28 ± 0.03  0.72 ± 0.03
O=C=CN1C[C@@H](S)[C@H]1S>>O=C/C=N\CC(S)C=S  1.32 ± 0.03  -0.52 ± 0.03
O=C=CN1C[C@@H](S)[C@H]1S>>O=C=CNCC(S)C=S  1.40 ± 0.03  -0.17 ± 0.03
O=C=CN1C[C@@H](S)[C@H]1S>>O=C=C[N-]CC(S)C=[SH+]  1.82 ± 0.09  1.62 ± 0.09
O=CC(CC(F)F)C(=O)O>>O/C=C/CC(F)F.O=C=O  1.15 ± 0.03  0.00 ± 0.03
O=CC(CC(F)F)C(=O)O>>O/C=C\CC(F)F.O=C=O  1.35 ± 0.03  -0.04 ± 0.03
O=CC(CC(F)F)C(=O)O>>O=C(O)/C(=C\O)CC(F)F  2.69 ± 0.03  -0.20 ± 0.03
O=CC(CC(F)F)C(=O)O>>O=C(O)/C(=C/O)CC(F)F  2.76 ± 0.03  -0.02 ± 0.03
O=CC(CC(F)F)C(=O)O>>O.O=C=C(C=O)CC(F)F  2.86 ± 0.03  1.21 ± 0.03
CS(=O)(=O)C(C=O)CF>>CS(=O)(O)=C(C=O)CF  2.25 ± 0.03  1.14 ± 0.03
CS(=O)(=O)C(C=O)CF>>CS(=O)(=CCF)OC=O  2.39 ± 0.03  1.63 ± 0.03
CS(=O)(=O)C(C=O)CF>>C=S1(=O)OC(O)C1CF  2.68 ± 0.03  2.23 ± 0.03
CS(=O)(=O)C(C=O)CF>>C=S(=O)(O)C(C=O)CF  2.79 ± 0.03  2.03 ± 0.03
CS(=O)(=O)C(C=O)CF>>CS(=O)(=O)/C(=C/O)CF  2.95 ± 0.03  0.11 ± 0.03
C=[N+](C)[O-].CC(=O)OO>>CN1COC(C)(OO)O1  0.73 ± 0.03  -0.30 ± 0.03
C=[N+](C)[O-].CC(=O)OO>>C=[N+](C)O[O-].CC(=O)O  1.15 ± 0.03  0.77 ± 0.03
C=[N+](C)[O-].CC(=O)OO>>C=[N+]=O.CC(=O)[O-].CO  2.56 ± 0.09  0.46 ± 0.09
C=[N+](C)[O-].CC(=O)OO>>C=NOC(C)(O)OOC  3.23 ± 0.03  -0.18 ± 0.03
NOC(=S)C(N)(N)Cl>>NSC(=O)C(N)(N)Cl  1.70 ± 0.09  -1.69 ± 0.02
NOC(=S)C(N)(N)Cl>>NOC(N)([S-])C(=[NH2+])Cl  1.79 ± 0.02  1.14 ± 0.02
NOC(=S)C(N)(N)Cl>>Cl.N=C(N)C(=S)ON  2.21 ± 0.02  0.28 ± 0.02
NOC(=S)C(N)(N)Cl>>N=O.NC(N)(Cl)[C]S  3.79 ± 0.02  3.69 ± 0.02
CSSC[C@@H]1C[C@@H]1F>>C=CC(F)CSSC  2.79 ± 0.09  -0.37 ± 0.02
CSSC[C@@H]1C[C@@H]1F>>CSSC/C=C(/C)F  2.98 ± 0.09  -0.58 ± 0.02
CSSC[C@@H]1C[C@@H]1F>>CSS/C=C/C(C)F  3.01 ± 0.02  -0.53 ± 0.02
CSSC[C@@H]1C[C@@H]1F>>CS.F[C@H]1C[C@H]1C=S  3.14 ± 0.02  1.16 ± 0.02
CSSC[C@@H]1C[C@@H]1F>>CSSCC1C=C1.F  3.35 ± 0.02  1.57 ± 0.02
CC(=C=C=N)CCS>>CC1=CC(=N)SCC1  1.61 ± 0.03  -1.98 ± 0.02
CC(=C=C=N)CCS>>C/C(=C\C#N)CCS  3.08 ± 0.02  -1.70 ± 0.02
CC(=C=C=N)CCS>>C=S.CC(C)=C=C=N  3.18 ± 0.09  1.17 ± 0.02
N#CCCC(=O)OO.O=CO>>N#CCCC(O)(OO)OC=O  0.77 ± 0.04  0.14 ± 0.03
N#CCCC(=O)OO.O=CO>>N#CC/C=C(\OO)OC(O)O  2.04 ± 0.03  1.24 ± 0.03
N#CCCC(=O)OO.O=CO>>N#CCCC(=O)OC=O.OO  2.12 ± 0.03  0.70 ± 0.03
CC(=O)CC(C=O)C(C)=O>>CC1=C(C=O)CC(C)(O)O1  1.32 ± 0.02  -0.08 ± 0.02
CC(=O)CC(C=O)C(C)=O>>CC(=O)C1=COC(C)(O)C1  1.33 ± 0.02  -0.06 ± 0.02
CC(=O)CC(C=O)C(C)=O>>CC1=C[C@@H](C=O)[C@@](C)(O)O1  1.91 ± 0.02  0.23 ± 0.02
CC(=O)CC(C=O)C(C)=O>>CC(=O)[C@@H]1C=C(C)O[C@@H]1O  2.03 ± 0.02  0.19 ± 0.02
CC(=O)CC(C=O)C(C)=O>>C=C1O[C@@](C)(O)C[C@@H]1C=O  2.07 ± 0.02  0.29 ± 0.02
CC#CC(C)C=O>>CC=C=CC.[C-]#[O+]  2.01 ± 0.01  0.07 ± 0.01
CC#CC(C)C=O>>Cc1coc(C)c1  2.49 ± 0.01  -1.44 ± 0.01
CC#CC(C)C=O>>CC1=C=C(C)OC1  2.66 ± 0.01  1.28 ± 0.01
CC#CC(C)C=O>>CC#C/C(C)=C/O  3.01 ± 0.01  0.17 ± 0.01
CC#CC(C)C=O>>CC#C/C(C)=C\O  3.07 ± 0.01  0.02 ± 0.01
CC#CC(C)C=O>>CC1=C=CC(C)O1  3.09 ± 0.01  1.37 ± 0.01
CC#CC(C)C=O>>Cc1ccoc1C  3.41 ± 0.01  -1.43 ± 0.01